Reactions found by calculation (gas phase, electronic energies; reactants and products apart; closed-shell steps only; machine-learned potential)

C[C@@:1]1([OH:2])NN[C@@H:3]1N=[O:4]>>C[C:1](NN/[CH:3]=N\[OH:4])=[O:2]
broken C1–C3, O2–H5; formed O4–H5
activation energy 17.7 ± 0.6 kcal/mol; ΔE = -42.2 ± 0.6 kcal/mol

C[C@@:1]1(O)[NH:2]N[C@@H:3]1N=[O:4]>>C/[C:1](O)=[N:2]\N/[CH:3]=N\[OH:4]
broken C1–C3, N2–H5; formed O4–H5
activation energy 19.1 ± 0.6 kcal/mol; ΔE = -30.5 ± 0.6 kcal/mol

C[C@@:1]1([OH:2])NN[C@@H:3]1N=[O:4]>>C[C:1](NN/[CH:3]=N/[OH:4])=[O:2]
broken C1–C3, O2–H5; formed O4–H5
activation energy 31.2 ± 0.6 kcal/mol; ΔE = -41.8 ± 0.6 kcal/mol

O[C@:2]1([CH3:1])NN[C@@H:3]1N=[O:4]>>O[C:2](NN/[CH:3]=N/[OH:4])=[CH2:1]
broken C1–H5, C2–C3; formed O4–H5
activation energy 40.4 ± 0.6 kcal/mol; ΔE = -18.3 ± 0.6 kcal/mol

O1SC1C(=[O:3])[OH:4].O=CSC[C:2]#[N:1]>>O=CSC[C:2](=[NH:1])[O:3]C(C1OS1)=[O:4]
broken O4–H5; formed N1–H5, C2–O3
activation energy 19.6 ± 0.9 kcal/mol; ΔE = -3.3 ± 0.8 kcal/mol

O=CS[CH2:2]C#[N:1].O[C:4](C1OS1)=[O:3]>>O=CS[CH:2]=C=[N:1][C:4](O)(C1OS1)[OH:3]
broken C2–H5; formed N1–C4, H5–O3
activation energy 42.8 ± 0.8 kcal/mol; ΔE = 22.6 ± 0.8 kcal/mol

O=CSC[C:2]#[N:1].OC(=[O:3])[CH:4]1OS1>>O=CSC[C:2](=[NH:1])[O:3]/C(O)=[C:4]1\OS1
broken C4–H5; formed N1–H5, C2–O3
activation energy 55.1 ± 0.8 kcal/mol; ΔE = 24.9 ± 0.8 kcal/mol

COCC/[CH:2]=C(\C)[NH:1]C>>COCC[CH2:2]/C(C)=[N:1]/C
broken N1–H3; formed C2–H3
activation energy 62.5 ± 0.6 kcal/mol; ΔE = -3.0 ± 0.6 kcal/mol

C=[C:4]1CN=[C:3]1[BH2:2].CSSCC[CH3:1]>>C=[CH:4]C[N+]#[C:3][BH2-:2][CH2:1]CCSSC
broken C1–H5, C3–C4; formed C1–B2, H5–C4
activation energy 57.1 ± 0.8 kcal/mol; ΔE = -33.4 ± 0.8 kcal/mol

C[C@H]1C[C@@H](F)[O:3][N:2]1[CH2:1]C>>C[C@@H](C[C@@H](F)[OH:3])/[N:2]=[CH:1]/C
broken C1–H4, N2–O3; formed O3–H4
activation energy 55.5 ± 0.6 kcal/mol; ΔE = -30.6 ± 0.6 kcal/mol

CC[N:1]1[O:2][C@H](F)C[C@@H:3]1C>>CC/[N:1]=[C:3](\C)CC(F)[OH:2]
broken N1–O2, C3–H4; formed O2–H4
activation energy 71.7 ± 2.1 kcal/mol; ΔE = -30.7 ± 0.6 kcal/mol

Fc1ccc(C[SH+:1][BH3-:2])cc1>>Fc1ccc(C[S:1][BH2:2])cc1.[H:3][H:4]
broken S1–H3, B2–H4; formed H3–H4
activation energy 21.8 ± 0.7 kcal/mol; ΔE = -1.0 ± 0.7 kcal/mol

[BH3-][SH+:1]C[c:2]1ccc(F)c[cH:3]1>>[BH3-][S+:1]1C[C:2]12C=CC(F)=C[CH2:3]2
broken S1–H4; formed S1–C2, C3–H4
activation energy 54.9 ± 2.1 kcal/mol; ΔE = 27.4 ± 0.7 kcal/mol

[BH3-][SH+:1]C[c:2]1cc[c:3](F)cc1>>[BH3-][S+:1]1C[C:2]12C=C[CH:3](F)C=C2
broken S1–H4; formed S1–C2, C3–H4
activation energy 63.7 ± 0.7 kcal/mol; ΔE = 28.6 ± 0.7 kcal/mol

Fc1c[cH:2]c(C[SH+][BH3-:3])c[cH:1]1>>FC1=C[CH:2]2C(=C[CH2:1]1)C[SH+][BH2-:3]2
broken B3–H4; formed C1–H4, C2–B3
activation energy 74.9 ± 0.7 kcal/mol; ΔE = 7.5 ± 0.7 kcal/mol

[BH3-][SH+]Cc1c[cH:1]c(F)[cH:2]c1>>[BH3-][SH+]CC1=C[CH2:1]C(F)=[C:2]=C1
broken C2–H3; formed C1–H3
activation energy 108.3 ± 0.7 kcal/mol; ΔE = 75.3 ± 0.8 kcal/mol